Loss of formic acid, calculated barrier and reaction energy (gas phase, electronic energies; products apart; closed-shell steps only; machine-learned potential, ±0.6 kcal/mol)

(barrier, reaction energy; kcal/mol)
- CC(C)(CC(O)O)NS → CC(C)(C)NS.O=CO: 86, 2
- CCC(C)(C=N)OC=O → C=C(C=N)CC.O=CO: 47, 12
- O=CON1CN1 → C1N=N1.O=CO: 16, -25
- CCC(C)(C=N)OC=O → CCC(C)=C=N.O=CO: 60, 21
- OCOB(O)O → O=CO.OBO: 65, 36